Computed reactions and their energies (electronic energies, gas phase; relative to separate molecules; products apart, ions in contact; closed-shell steps only; from a machine-learned potential)

Reactant: CBOC(C)F.O=C=C1CC1
Product: CB(OC=C1CC1)OC(C)F
Reaction energy: -2.24 ± 0.03 eV

Reactant: NO[C@H]1CNO[C@@H](Cl)O1
Product: NOC1CNOC=[O+]1.[Cl-]
Reaction energy: 1.43 ± 0.03 eV

Reactant: NO[C@H]1CNO[C@@H](Cl)O1
Product: NOCCNOC(=O)Cl
Reaction energy: -0.40 ± 0.03 eV

Reactant: NO[C@H]1CNO[C@@H](Cl)O1
Product: N=C[C@H](ON)O[C@@H](O)Cl
Reaction energy: -1.22 ± 0.03 eV

Reactant: NO[C@H]1CNO[C@@H](Cl)O1
Product: NO[C@@H]1O[C@H](Cl)O[C@H]1N
Reaction energy: -1.87 ± 0.03 eV

Reactant: NO[C@H]1CNO[C@@H](Cl)O1
Product: N.O=C1CNOC(Cl)O1
Reaction energy: -1.83 ± 0.03 eV

Reactant: NO[C@H]1CNO[C@@H](Cl)O1
Product: ClC1OC=CNO1.NO
Reaction energy: 0.78 ± 0.03 eV

Reactant: C=C(C)C(=O)N(C)CCBr
Product: C=[N+](CCBr)C([O-])=C(C)C
Reaction energy: 1.75 ± 0.03 eV

Reactant: C=C(C)C(=O)N(C)CCBr
Product: CC1=C(N(C)CCBr)OC1
Reaction energy: 1.67 ± 0.03 eV

Reactant: C=C(C)C(=O)N(C)CCBr
Product: C/N=C\CBr.CC(C)=C=O
Reaction energy: 1.73 ± 0.03 eV

Reactant: C=C(C)C(=O)N(C)CCBr
Product: C=C(C)C(=O)NC.C=CBr
Reaction energy: 0.86 ± 0.03 eV

Reactant: CC(=C=N)NN.NC(=O)[SiH2]O
Product: CC(=C=N)NNC(=O)[SiH2]O.N
Reaction energy: -0.18 ± 0.03 eV

Reactant: CC(=C=N)NN.NC(=O)[SiH2]O
Product: C/C(=N/N)C(=N)OC(N)[SiH2]O
Reaction energy: -1.05 ± 0.03 eV

Reactant: CC/C(C#CO)=C/CO
Product: CCC(=C=C=O)CCO
Reaction energy: -0.71 ± 0.02 eV

Reactant: C#CC(F)(C#CC)N=C
Product: C#N.C=C=C(F)C#CC
Reaction energy: -0.06 ± 0.03 eV

Reactant: C#CC(F)(C#CC)N=C
Product: C#CC(F)=C=CC.C#N
Reaction energy: 0.06 ± 0.03 eV

Reactant: C#CC(F)(C#CC)N=C
Product: C#CC(=C=C(C)F)N=C
Reaction energy: -0.20 ± 0.03 eV

Reactant: C#CC(F)(C#CC)N=C
Product: C=NC1(C#CC)C=C1F
Reaction energy: 0.68 ± 0.03 eV

Reactant: C#CC(F)(C#CC)N=C
Product: C#CC1(F)C(=C=C)N1C
Reaction energy: 0.93 ± 0.03 eV

Reactant: C#CC(F)(C#CC)N=C
Product: C#CC1(F)C#CCCN1
Reaction energy: 0.75 ± 0.03 eV

Reactant: C#CC(F)(C#CC)N=C
Product: [CH]NC(F)(C#C)C#CC
Reaction energy: 1.66 ± 0.03 eV

Reactant: CC(C)[C@]1(C)C[C@H]1C
Product: C=C(C)C(C)C(C)C
Reaction energy: -0.23 ± 0.01 eV

Reactant: CCO/C(=C\F)C(C)CC
Product: C/C=C(/CF)OCC.C=C
Reaction energy: 1.12 ± 0.03 eV

Reactant: C=CC(CC(C)=O)[Se]C
Product: C[Se]C1=CCC(C)(O)C1
Reaction energy: -0.33 ± 0.03 eV

Reactant: C=CC(CC(C)=O)[Se]C
Product: C[Se][C@H]1C=C(C)O[C@@H]1C
Reaction energy: -0.16 ± 0.03 eV

Reactant: C=CC(CC(C)=O)[Se]C
Product: C=CC(=C)[Se]C.CC=O
Reaction energy: 1.18 ± 0.03 eV

Reactant: C=CC(CC(C)=O)[Se]C
Product: C=CC(/C=C(/C)O)[Se]C
Reaction energy: 0.33 ± 0.03 eV

Reactant: C=CC(CC(C)=O)[Se]C
Product: C[Se]C1=CCOC(C)C1
Reaction energy: 0.05 ± 0.03 eV

Reactant: C=CC(CC(C)=O)[Se]C
Product: C=C(C)O.C=C=C[Se]C
Reaction energy: 2.00 ± 0.03 eV

Reactant: C=CC(CC(C)=O)[Se]C
Product: C[Se][C@H]1CC(=O)C[C@@H]1C
Reaction energy: -0.76 ± 0.03 eV

Reactant: C=CC(CC(C)=O)[Se]C
Product: C=C=O.C=CC(C)[Se]C
Reaction energy: 1.16 ± 0.03 eV

Reactant: CCC(Cl)/C(=N/O)N(C)O
Product: CCC(Cl)/C(N=O)=N/C.O
Reaction energy: -0.26 ± 0.09 eV

Reactant: CCC(Cl)/C(=N/O)N(C)O
Product: CCC(Cl)/C(N=O)=N\C.O
Reaction energy: -0.10 ± 0.09 eV

Reactant: CC[C@H]([C@@H](C)F)[C@@](N)(O)F
Product: CC[C@@H](C(N)=O)[C@@H](C)F.F
Reaction energy: -0.19 ± 0.03 eV

Reactant: CC[C@H]([C@@H](C)F)[C@@](N)(O)F
Product: CC[C@@H](C(=N)O)[C@@H](C)F.F
Reaction energy: 0.38 ± 0.03 eV

Reactant: CC[C@H]([C@@H](C)F)[C@@](N)(O)F
Product: CC[C@@H](C(=O)F)[C@@H](C)F.N
Reaction energy: 0.21 ± 0.03 eV

Reactant: CC[C@H]([C@@H](C)F)[C@@](N)(O)F
Product: CC[C@@H](C(=N)F)[C@@H](C)F.O
Reaction energy: 0.58 ± 0.03 eV

Reactant: CC[C@H]([C@@H](C)F)[C@@](N)(O)F
Product: C/C=C(\CC)C(N)(O)F.F
Reaction energy: 0.62 ± 0.03 eV

Reactant: CC[C@H]([C@@H](C)F)[C@@](N)(O)F
Product: CCCC(C)F.NC(=O)F
Reaction energy: -0.14 ± 0.03 eV

Reactant: NC1=CC(Cl)O1
Product: NC(=O)/C=C/Cl
Reaction energy: -1.58 ± 0.02 eV

Reactant: NC1=CC(Cl)O1
Product: NC1(Cl)C=CO1
Reaction energy: 0.19 ± 0.02 eV

Reactant: NC1=CC(Cl)O1
Product: N[C]C(Cl)C=O
Reaction energy: 0.57 ± 0.02 eV